Calculated reaction energies (gas phase, electronic energies; reactants and products apart; closed-shell steps only; machine-learned potential, ±0.8 kcal/mol)

Reactant: CC#CCO[N+](=O)[O-].[SiH4]
Product: CC#CCON(O)O[SiH3]
Reaction energy: -30 kcal/mol

Reactant: CC#CCO[N+](=O)[O-].[SiH4]
Product: CC#CCO[SiH3].O=[NH+][O-]
Reaction energy: -52 kcal/mol

Reactant: CC#CCO[N+](=O)[O-].[SiH4]
Product: C/C=C(/[SiH3])CO[N+](=O)[O-]
Reaction energy: -41 kcal/mol

Reactant: CC#CCO[N+](=O)[O-].[SiH4]
Product: C/C([SiH3])=C/CO[N+](=O)[O-]
Reaction energy: -41 kcal/mol

Reactant: CC#CCO[N+](=O)[O-].[SiH4]
Product: CC#CCO[NH+]([O-])O[SiH3]
Reaction energy: -21 kcal/mol


Reactant: COC(=O)CC(C#N)c1cccs1
Product: CO/C(O)=C\C(C#N)c1cccs1
Reaction energy: 28 kcal/mol

Reactant: COC(=O)CC(C#N)c1cccs1
Product: COC(=O)CC1(c2cccs2)C=N1
Reaction energy: 39 kcal/mol

Reactant: COC(=O)CC(C#N)c1cccs1
Product: [C-]#[N+]C1C=C/C(=C/CC(=O)OC)S1
Reaction energy: 39 kcal/mol

Reactant: COC(=O)CC(C#N)c1cccs1
Product: C=C(C#N)c1cccs1.COC=O
Reaction energy: 26 kcal/mol


Reactant: C=CCC(C#N)OC(F)(F)F
Product: C=CCN=C=COC(F)(F)F
Reaction energy: 35 kcal/mol

Reactant: C=CCC(C#N)OC(F)(F)F
Product: C[C@@H]1C[C@@]1(C#N)OC(F)(F)F
Reaction energy: 4 kcal/mol

Reactant: C=CCC(C#N)OC(F)(F)F
Product: C=C[C@@H]1C(=N)[C@H]1OC(F)(F)F
Reaction energy: 37 kcal/mol

Reactant: C=CCC(C#N)OC(F)(F)F
Product: N=C1CC=CC1OC(F)(F)F
Reaction energy: -5 kcal/mol